Hydrogen shift, calculated (electronic energies, gas phase; closed-shell steps only; machine-learned potential)

(reaction energy, barrier; kcal/mol)
CC1=CN(C)CC1 | CC1C=[N+](C)[CH-]C1 | +31 ± 1 | 60 ± 1
O=CN1CN[C@@H]2C[C@H]1C2 | O=CN1C[NH2+][C@H]2[CH-][C@@H]1C2 | +72 ± 1 | 74 ± 1
BrC1=NPNNC1 | BrC1=CN[NH2+]P[N-]1 | +32 ± 1 | 60 ± 1
COC1=C=NC(C)C=C1Cl | COC1C#[N+][C-](C)C=C1Cl | +8 ± 2 | 57 ± 2
BrC1=NPNNC1 | BrC1=N[P-]N[NH2+]C1 | +38 ± 1 | 49 ± 1
COC1=C(N)C(C)CN1OC | COC1=[N+](OC)[CH-][C@H](C)[C@@H]1N | +40 ± 1 | 71 ± 1